Computed reactant, transition state and product (gas phase, electronic energies; from a machine-learned potential, ±2 kJ/mol)

C[C@H]1B(O)C[C@@H]1C[SiH3] → C=CC(C[SiH3])CBO

21
reactant, positions in Å
C 0.5 0.8 2.4
C 0.2 0.7 0.8
B 1.4 0.0 0.1
O 2.6 0.5 -0.4
C 0.7 -1.4 -0.0
C -0.6 -0.6 0.4
C -1.6 -0.4 -0.7
Si -1.1 0.5 -2.2
H 0.9 -0.1 2.8
H -0.5 1.0 2.9
H 1.2 1.6 2.6
H -0.2 1.6 0.5
H 3.1 -0.1 -0.9
H 0.6 -1.9 -1.0
H 1.0 -2.1 0.7
H -1.1 -1.1 1.3
H -2.4 0.2 -0.2
H -2.0 -1.3 -1.0
H -0.7 1.9 -2.0
H 0.1 -0.1 -2.9
H -2.2 0.5 -3.2

21
transition state, 182 kJ/mol above the reactant
C 0.7 0.7 2.1
C 0.0 0.8 0.8
B 1.5 -0.1 0.6
O 2.5 0.6 0.0
C 0.5 -1.3 0.1
C -0.8 -0.5 0.4
C -1.8 -0.3 -0.7
Si -1.2 0.5 -2.3
H 1.7 -0.3 1.9
H 0.3 0.1 2.9
H 1.3 1.6 2.4
H -0.0 1.7 0.2
H 3.4 0.2 0.1
H 0.6 -1.4 -1.0
H 0.6 -2.3 0.6
H -1.3 -0.9 1.3
H -2.6 0.2 -0.3
H -2.2 -1.3 -1.0
H -0.8 1.9 -2.1
H -0.1 -0.2 -2.9
H -2.3 0.5 -3.2

21
product, 13 kJ/mol relative to the reactant
C -0.1 1.6 2.0
C -0.1 1.1 0.8
B 2.1 -1.0 0.7
O 3.3 -0.7 0.2
C 0.9 -0.9 -0.3
C -0.4 -0.3 0.4
C -1.7 -0.4 -0.4
Si -1.7 0.4 -2.1
H 2.0 -1.4 1.8
H -0.3 1.0 2.9
H 0.1 2.6 2.2
H 0.2 1.8 -0.1
H 4.0 -0.7 0.8
H 1.1 -0.4 -1.2
H 0.6 -1.9 -0.6
H -0.5 -0.8 1.3
H -2.5 -0.0 0.1
H -1.9 -1.5 -0.6
H -1.4 1.8 -2.1
H -0.7 -0.2 -3.1
H -3.0 0.2 -2.7

Bond lengths, start to saddle to product (Å; atoms in order): C1–H9 1.09, 1.53, 3.64; C2–B3 1.58, 1.72, 3.05; B3–H9 2.76, 1.29, 1.20